Computed reactant, transition state and product (electronic energies, gas phase; from a machine-learned potential, ±0.5 kcal/mol)

C=CC(=C)C(=C)C → C=CC1=C(C)CC1 (ring closure (ring of 4))

17
reactant, positions in Å
C 0.18 1.65 0.91
C -0.16 0.56 0.21
C -0.99 0.66 -1.00
C -0.91 1.64 -1.90
C 0.30 -0.79 0.61
C 0.86 -1.67 -0.47
C 0.21 -1.20 1.88
H 0.84 1.58 1.77
H -0.21 2.63 0.65
H -1.71 -0.14 -1.16
H -0.17 2.43 -1.81
H -1.58 1.68 -2.75
H 1.21 -2.61 -0.06
H 0.11 -1.88 -1.23
H 1.69 -1.17 -0.98
H -0.23 -0.56 2.64
H 0.57 -2.17 2.18

17
transition state, 39 kcal/mol above the reactant
C 0.29 1.30 0.97
C -0.08 0.40 -0.08
C -0.77 0.76 -1.31
C -0.90 2.02 -1.75
C 0.25 -0.85 0.40
C 0.58 -2.09 -0.36
C 0.31 -0.68 1.81
H 1.33 1.34 1.26
H -0.30 2.18 1.21
H -1.22 -0.05 -1.87
H -0.44 2.85 -1.23
H -1.47 2.25 -2.64
H 0.68 -2.95 0.31
H -0.20 -2.32 -1.08
H 1.51 -1.98 -0.92
H -0.57 -0.33 2.33
H 1.01 -1.23 2.43

17
product, 2 kcal/mol relative to the reactant
C 0.35 1.08 1.06
C -0.07 0.35 -0.20
C -0.61 0.82 -1.45
C -0.88 2.11 -1.70
C 0.23 -0.87 0.30
C 0.14 -2.26 -0.22
C 0.70 -0.33 1.63
H 1.20 1.76 0.95
H -0.45 1.60 1.59
H -0.81 0.08 -2.21
H -0.69 2.87 -0.95
H -1.29 2.43 -2.64
H -0.49 -2.87 0.42
H -0.27 -2.28 -1.23
H 1.12 -2.73 -0.24
H 0.10 -0.63 2.49
H 1.75 -0.48 1.86

Changing bonds at start, saddle and product (Å; atoms numbered as listed): C1-C7 3.01, 2.15, 1.56